Computed activation energies (gas phase, electronic energies; relative to separate molecules; closed-shell steps only; machine-learned potential)

reactant: C=CC(CF)NC
product: C/C=C/CF.C=N
barrier: 57.2 ± 0.5 kcal/mol

reactant: C=CC(CF)NC
product: C/C=C\CF.C=N
barrier: 58.4 ± 0.5 kcal/mol

reactant: C=CC(CF)NC
product: C=CC(=C)NC.F
barrier: 66.9 ± 0.5 kcal/mol

reactant: C=CC(CF)NC
product: C=[C-]C(CF)[NH2+]C
barrier: 67.4 ± 0.5 kcal/mol

reactant: C=CC(CF)NC
product: C/N=C\CF.C=C
barrier: 77.5 ± 2.1 kcal/mol

---

reactant: C=C(C#N)SC.COn1oc(S)nc1=S
product: COn1oc(=S)nc1SCC(=C=N)SC
barrier: 9.2 ± 1.1 kcal/mol

reactant: C=C(C#N)SC.COn1oc(S)nc1=S
product: C=C(SC)C1=NSC2=NC1(S)ON2OC
barrier: 53.8 ± 1.1 kcal/mol

---

reactant: COC1C[SiH2]CC1=N
product: C=CC(=N)C[SiH2]OC
barrier: 42.8 ± 0.6 kcal/mol

reactant: COC1C[SiH2]CC1=N
product: C=O.NC1=CC[SiH2]C1
barrier: 54.2 ± 0.6 kcal/mol

reactant: COC1C[SiH2]CC1=N
product: COC1C[SiH2]C=C1N
barrier: 67.4 ± 0.6 kcal/mol

reactant: COC1C[SiH2]CC1=N
product: COC(C)C(=N)C=[SiH2]
barrier: 90.7 ± 0.6 kcal/mol

reactant: COC1C[SiH2]CC1=N
product: COC(C#N)C[SiH2]C
barrier: 93.3 ± 0.6 kcal/mol